Computed reactions, easiest found (gas phase, electronic energies; relative to separate molecules; products apart, ions in contact; closed-shell steps only)

NCC1([SiH2]CO)C=CC1
* C=C/C=C(/CN)[SiH2]CO, ΔE -8.7 ± 0.6 kcal/mol, Ea = 32.9 ± 0.6 kcal/mol
* C=N.OC[SiH2]C1=CCC1, ΔE 24.1 ± 0.6 kcal/mol, Ea = 55.2 ± 0.7 kcal/mol
* NC[C@@]12CC[C@@H]1OC[SiH2]2, ΔE -11.6 ± 0.6 kcal/mol, Ea = 60.5 ± 0.7 kcal/mol
* NCC1(C[SiH2]O)C=CC1, ΔE -42.4 ± 0.6 kcal/mol, Ea = 66.0 ± 0.7 kcal/mol
* C1=CC2(C1)C[NH2+][SiH-]2.C=O.[H][H], ΔE 67.6 ± 0.7 kcal/mol, Ea = 72.3 ± 0.7 kcal/mol

C=C(C(C)N)N(N)C(C)=O
* C=C(NN)C(C)NC(C)=O, ΔE -6.0 ± 0.7 kcal/mol, Ea = 53.0 ± 0.7 kcal/mol
* C=C([O-])[NH+](N)C(=C)C(C)N, ΔE 37.4 ± 0.7 kcal/mol, Ea = 74.5 ± 0.7 kcal/mol

CCCN1NO1.CN1O[SiH]1N
* CC/C=N\[NH+]=O.CN[SiH](N)[O-], ΔE -47.5 ± 2.1 kcal/mol, Ea = 41.4 ± 2.2 kcal/mol
* CCCN1ON1[SiH](N)ONC, ΔE -31.4 ± 0.8 kcal/mol, Ea = 54.9 ± 0.8 kcal/mol

CC/C=N/NC
* CCC#N.CN, ΔE -16.3 ± 0.4 kcal/mol, Ea = 57.2 ± 0.4 kcal/mol
* CCC/N=N/C, ΔE 0.0 ± 0.4 kcal/mol, Ea = 65.9 ± 0.4 kcal/mol

CC(=O)/[NH+]=C/CC(F)F
* CC(=[OH+])/N=C/CC(F)F, ΔE 10.4 ± 0.6 kcal/mol, Ea = 45.3 ± 0.6 kcal/mol
* C/C(O)=[NH+]/C=C/C(F)F, ΔE 3.2 ± 0.6 kcal/mol, Ea = 49.3 ± 0.6 kcal/mol
* C/C(O)=[NH+]/C=C\C(F)F, ΔE 1.6 ± 0.6 kcal/mol, Ea = 49.5 ± 0.7 kcal/mol
* CC(=O)F.N=CC[CH+]F, ΔE 57.2 ± 0.6 kcal/mol, Ea = 57.9 ± 0.6 kcal/mol
* CC(=O)/[NH+]=C/C=C/F.F, ΔE 7.6 ± 0.6 kcal/mol, Ea = 60.3 ± 0.7 kcal/mol
* C=C(O)/[NH+]=C/CC(F)F, ΔE 13.7 ± 0.6 kcal/mol, Ea = 83.9 ± 0.7 kcal/mol
* CC(=O)/[NH+]=C/C(F)CF, ΔE 14.2 ± 0.6 kcal/mol, Ea = 115.4 ± 0.6 kcal/mol

C=CNC=O.ClC1NN1
* C1=NN1.C=CNC=O.Cl, ΔE 29.6 ± 0.6 kcal/mol, Ea = 38.6 ± 0.6 kcal/mol
* C[C@@H](NC=O)N1N[C@H]1Cl, ΔE -24.4 ± 0.6 kcal/mol, Ea = 47.6 ± 0.6 kcal/mol
* C=CNC(O)C1(Cl)NN1, ΔE -2.8 ± 0.6 kcal/mol, Ea = 64.5 ± 0.7 kcal/mol
* O=CNCCN1NC1Cl, ΔE -17.0 ± 0.6 kcal/mol, Ea = 78.9 ± 0.8 kcal/mol
* O=CNCCC1(Cl)NN1, ΔE -26.6 ± 0.6 kcal/mol, Ea = 87.0 ± 0.6 kcal/mol

C=N/C(Cl)=C\F.OC1=C(S)C1
* O[C@@]12C[C@]1(S)CN=C(Cl)[C@@H]2F, ΔE -78.2 ± 0.8 kcal/mol, Ea = 11.8 ± 0.8 kcal/mol
* CN(/C(Cl)=C\F)C1(O)CC1=S, ΔE -37.1 ± 0.8 kcal/mol, Ea = 16.7 ± 0.8 kcal/mol
* C=N[C@@H](Cl)[C@@H](F)[C@@]1(O)CC1=S, ΔE -45.6 ± 0.8 kcal/mol, Ea = 23.4 ± 0.8 kcal/mol
* CN(/C(Cl)=C\F)C1(S)C=C1O, ΔE -23.9 ± 0.8 kcal/mol, Ea = 30.8 ± 0.8 kcal/mol

N/C([BH2-]/[S+]=C(\Br)CCO)=N/O
* NC([BH2-]SC(Br)CCO)=[N+]=O, ΔE 13.8 ± 0.8 kcal/mol, Ea = 27.7 ± 0.8 kcal/mol